Easiest computed reactions found for OCCF, by partner (gas phase, no zero-point energy; reactants and products apart; closed-shell steps only; machine-learned potential)

- silane → FCCO[SiH3].[H][H] (barrier 159 ± 2 kJ/mol, reaction energy -62 ± 1 kJ/mol)
- pyridine → FCCOC1C=CC=CN1 (barrier 183 ± 3 kJ/mol, reaction energy 46 ± 3 kJ/mol)
- formonitrile oxide → C#N.[O-][OH+]CCF (barrier 264 ± 2 kJ/mol, reaction energy 215 ± 2 kJ/mol)
- hydrogen bromide → F.OCCBr (barrier 176 ± 2 kJ/mol, reaction energy -36 ± 2 kJ/mol)
- boron trifluoride → CC(O)F.FB(F)F (barrier 141 ± 2 kJ/mol, reaction energy -50 ± 2 kJ/mol)
- nitrone → C[NH+]([O-])COCCF (barrier 244 ± 2 kJ/mol, reaction energy 15 ± 2 kJ/mol)
- N,N-dimethylvinylamine → CC(OCCF)N(C)C (barrier 130 ± 3 kJ/mol, reaction energy -67 ± 3 kJ/mol)
- cyclopentadiene → FCCOC1C=CCC1 (barrier 215 ± 3 kJ/mol, reaction energy -43 ± 3 kJ/mol)
- methylenetrimethylphosphorane → CP(C)(C)(C)OCCF (barrier -2 ± 3 kJ/mol, reaction energy -89 ± 3 kJ/mol)
- trimethylphosphine → CP(C)(C)(F)CCO (barrier 148 ± 2 kJ/mol, reaction energy -91 ± 2 kJ/mol)
- hydroxyborane → OBOCCF.[H][H] (barrier 100 ± 2 kJ/mol, reaction energy -118 ± 2 kJ/mol)
- methanol → COCCO.F (barrier 229 ± 2 kJ/mol, reaction energy -19 ± 2 kJ/mol)